Reactions found by calculation (gas phase, electronic energies; products apart; from a machine-learned potential)

reactant: N/[CH:4]=C/[O:3][N:2](CCl)[CH3:1]
product: ClC[N:2]=[CH2:1].N[CH2:4]C=[O:3]
bonds: broken C1-H5, N2-O3; formed C4-H5
barrier: 23 ± 1 kcal/mol
reaction energy: -25 ± 1 kcal/mol

reactant: C[N:1]([CH2:2]Cl)[O:3]/C=[CH:4]/N
product: C/[N:1]=[CH:2]/Cl.N[CH2:4]C=[O:3]
bonds: broken N1-O3, C2-H5; formed C4-H5
barrier: 24 ± 1 kcal/mol
reaction energy: -26 ± 1 kcal/mol

reactant: C[N:1]([CH2:2][Cl:3])[O:4]/C=C/[NH2:5]
product: C(C=[NH:5])=[O:4].C[N:1]=[CH2:2].[ClH:3]
bonds: broken N1-O4, C2-Cl3, N5-H6; formed Cl3-H6
barrier: 24 ± 2 kcal/mol
reaction energy: -8 ± 1 kcal/mol

reactant: CCC(=C(C)C)[CH:1](/N=N\[CH3:3])[Cl:2]
product: CCC(=C(C)C)/[CH:1]=N/N=[CH2:3].[ClH:2]
bonds: broken C1-Cl2, C3-H4; formed Cl2-H4
barrier: 36 ± 1 kcal/mol
reaction energy: -5 ± 1 kcal/mol

reactant: CC[C:1](C(Cl)/[N:3]=N\[CH3:4])=[C:2](C)C
product: CC[C@@:1]1([CH:2](C)C)[C@@H](Cl)[N:3]1N=[CH2:4]
bonds: broken C4-H5; formed C1-N3, C2-H5
barrier: 43 ± 1 kcal/mol
reaction energy: 3 ± 1 kcal/mol

reactant: CC(C)C1(CC[SiH3:1])[CH:2]=[N:3]1
product: CC(C)C12CC[SiH2:1][N:3]1[CH2:2]2
bonds: broken Si1-H4; formed Si1-N3, C2-H4
barrier: 36 ± 1 kcal/mol
reaction energy: -42 ± 1 kcal/mol

reactant: CC(C)[C:1]1(CC[SiH3])N=[CH:2]1
product: CC(C)[CH:1](CC[SiH3])[N+]#[C-:2]
bonds: broken C1-C2, C2-H3; formed C1-H3
barrier: 41 ± 1 kcal/mol
reaction energy: -22 ± 1 kcal/mol

reactant: CC(C)[C:1]1(CC[SiH3])N=[CH:2]1
product: CC(C)/[C:1](CC[SiH3])=N/[CH:2]
bonds: broken C1-C2
barrier: 52 ± 1 kcal/mol
reaction energy: 10 ± 1 kcal/mol

reactant: CC(C)[C:1]1(CC[SiH3:2])C=[N:3]1
product: CC(C)[CH:1]1C=[N:3][SiH2:2]CC1
bonds: broken C1-N3, Si2-H4; formed C1-H4, Si2-N3
barrier: 57 ± 2 kcal/mol
reaction energy: -56 ± 1 kcal/mol